Calculated reaction path (electronic energies, gas phase; ±0.6 kcal/mol)

CC1=NO[Si]2(CS2)C1 → Cc1c[si](CS)on1

Start (Å)
C 2.151 1.615 -0.006
C 0.890 0.866 0.264
N 0.115 1.313 1.184
O -1.059 0.519 1.362
Si -1.065 -0.807 0.371
C -2.610 -1.527 -0.259
S -1.701 -2.671 0.977
C 0.520 -0.377 -0.500
H 2.175 1.956 -1.040
H 3.014 0.966 0.145
H 2.227 2.472 0.658
H -2.680 -1.969 -1.244
H -3.561 -1.194 0.137
H 0.396 -0.158 -1.560
H 1.295 -1.139 -0.412

Saddle point (Å), 60.7 kcal/mol above the start
C 2.240 1.483 0.066
C 0.845 0.954 0.175
N 0.111 1.494 1.109
O -1.243 0.921 1.095
Si -1.300 -0.220 -0.047
C -2.449 -1.605 -0.174
S -1.060 -2.527 0.689
C 0.330 -0.088 -0.687
H 2.404 1.896 -0.928
H 2.959 0.679 0.220
H 2.401 2.260 0.808
H -2.679 -1.995 -1.160
H -3.320 -1.569 0.471
H 0.816 -0.369 -1.606
H 0.052 -1.446 0.045

Product (Å), +32.9 kcal/mol from the start
C 1.937 2.176 -0.249
C 0.791 1.260 0.045
N 0.074 1.571 1.100
O -0.983 0.613 1.279
Si -0.883 -0.494 0.086
C -2.071 -1.908 0.085
S -1.416 -3.346 0.997
C 0.481 0.108 -0.756
H 1.835 2.604 -1.247
H 2.876 1.627 -0.213
H 1.965 2.978 0.483
H -2.361 -2.183 -0.927
H -2.969 -1.602 0.622
H 1.043 -0.156 -1.633
H -0.216 -3.384 0.406

Bond lengths, start to saddle to product (Å; atoms in order): Si5-S7 2.06, 2.43, 3.04; C8-H15 1.09, 1.57, 3.75; S7-H15 3.64, 1.68, 1.34